Easiest reactions found, calculated (gas phase, no zero-point energy; products apart; machine-learned potential, ±0.7 kcal/mol)

C[C@@H](CO)[C@@](O)(CBr)SCl
- CC(CO)/C(O)=C/Br.SCl: activation energy 45.3 kcal/mol, reaction energy 24.3 kcal/mol
- CC(CO)C(=O)CBr.SCl: activation energy 53.8 kcal/mol, reaction energy 15.7 kcal/mol
- CC(CO)/C(=C/Br)SCl.O: activation energy 71.7 kcal/mol, reaction energy 16.8 kcal/mol
- C/C(CO)=C(/CBr)SCl.O: activation energy 81.5 kcal/mol, reaction energy 16.7 kcal/mol
- CBr.CC(CO)C(=O)SCl: activation energy 90.5 kcal/mol, reaction energy 7.4 kcal/mol
- CCCO.O=C(CBr)SCl: activation energy 92.3 kcal/mol, reaction energy 13.6 kcal/mol
- C=O.CCC(O)(CBr)SCl: activation energy 97.6 kcal/mol, reaction energy 23.6 kcal/mol